Calculated start, saddle point and product (gas phase, electronic energies; ±3 kJ/mol)

CC#CCC(F)CCO → C=CC(F)CC#CC.O (loss of water)

20
reactant, positions in Å
C -0.67 -1.47 0.33
C -1.16 -0.06 0.64
F -1.96 0.37 -0.43
C 0.27 -1.53 -0.78
C 1.06 -1.57 -1.70
C 2.00 -1.63 -2.81
C -0.07 0.96 0.84
C -0.61 2.29 1.32
O -1.21 2.19 2.61
H -0.21 -1.86 1.23
H -1.54 -2.09 0.12
H -1.82 -0.09 1.51
H 1.48 -1.73 -3.76
H 2.60 -0.72 -2.85
H 2.67 -2.47 -2.70
H 0.65 0.57 1.57
H 0.47 1.09 -0.10
H 0.18 3.04 1.32
H -1.40 2.63 0.66
H -0.52 2.06 3.26

20
transition state, 292 kJ/mol above the reactant
C -0.78 -1.44 0.11
C -1.32 -0.03 0.34
F -1.95 0.37 -0.87
C 0.28 -1.50 -0.89
C 1.14 -1.55 -1.74
C 2.16 -1.62 -2.78
C -0.30 0.96 0.75
C -0.75 2.20 1.28
O -0.39 1.79 2.99
H -0.41 -1.81 1.07
H -1.60 -2.08 -0.19
H -2.13 -0.08 1.07
H 1.70 -1.72 -3.76
H 2.77 -0.72 -2.79
H 2.81 -2.47 -2.62
H -0.05 0.94 2.21
H 0.62 0.97 0.18
H -0.14 3.09 1.16
H -1.81 2.39 1.41
H 0.37 2.29 3.33

20
product, 42 kJ/mol relative to the reactant
C -0.91 -1.07 0.21
C -1.62 0.23 -0.11
F -2.19 0.12 -1.38
C 0.27 -1.31 -0.62
C 1.24 -1.48 -1.32
C 2.42 -1.70 -2.15
C -0.73 1.43 -0.11
C -0.93 2.48 0.68
O 0.04 0.43 3.10
H -0.62 -1.05 1.26
H -1.62 -1.89 0.08
H -2.44 0.37 0.59
H 2.13 -1.87 -3.19
H 3.08 -0.84 -2.12
H 2.97 -2.57 -1.81
H 0.19 1.05 2.38
H 0.10 1.40 -0.81
H -0.28 3.34 0.66
H -1.76 2.51 1.38
H 0.88 0.39 3.57

Bond lengths, start to saddle to product (Å; atoms in order): C7-H16 1.09, 1.48, 2.68; C8-O9 1.42, 1.80, 3.32; O9-H16 2.68, 1.21, 0.96